Ring closure (ring of 5), calculated reaction energy and barrier (gas phase, no zero-point energy)

reaction energy, barrier in kcal/mol
C/C=C(/CC)NC#CS → CCC1=[NH+][C-]=C(S)C1C: +9.5 ± 0.6, 43.5 ± 0.6
C=C(CCC)OC#CO → CCCC1=[O+][C-]=C(O)C1: +4.4 ± 0.4, 34.4 ± 0.4
CC(C)C(=C=N)CCN → CC(C)C1=C([NH-])[NH2+]CC1: +14.9 ± 0.6, 21.8 ± 0.6
C=C(C(N)=C=N)C(C)N → CC(N)C1=C(N)[C]NC1: +0.2 ± 0.6, 33.6 ± 0.6
C/C=C/N(SC)C(=S)C(=S)Cl → CS[N+]1=CC(C)S/C1=C(\[S-])Cl: +12.3 ± 0.8, 35.4 ± 2.2